Addition: 15 computed examples (electronic energies, gas phase; relative to separate molecules; closed-shell steps only; ±0.8 kcal/mol)

barrier, reaction energy in kcal/mol
C/C(C=O)=C\Cl.O=CC1=NCC1 → CC(C=O)(CCl)N1CCC1=C=O: 48, 0
CN.S=C=S → C[NH2+]C(=S)[S-]: 14, 10
C=C[B-]1(C)[NH2+]O1.NC1(N=O)CO1 → C[B-]1(CCNC2(N=O)CO2)[NH2+]O1: 70, -19
C=CC(=O)OC.S=C1CON1 → COC(=O)C(C)SC1=CON1: 31, -12
C=C1CCC1P.CC1C=C(S)C1 → CC1=C[C@](S)(C[C@@H]2CC[C@H]2P)C1: 37, -26
Cn1cnnc1.PNCC=S → CN1C=NN(PNCC=S)C1: 48, -6
C=C([SiH3])C=N.CC(=O)[SiH2]N → CC(O)(CC(=[SiH2])C=N)[SiH2]N: 44, 3
C=C/C=C/OC.S=C=S → COC=C=CCC(=S)S: 45, 22
S.S=C=S → S=C(S)S: 47, 6
ClCCc1ccc(Cl)cc1.[CH2-][S+](C)C → [CH2-][S+](C)CC1(CCCl)C=CC(Cl)C=C1: 76, 14
BC(=C)SN=C.C=C(F)C(=S)Cl → BC(=C)S/N=C/S/C(Cl)=C(\C)F: 31, -25
C=NC1CC=N1.N#CSN1CP1 → C1=N/C(=N\C/N=C/SN2CP2)C1: 30, -15
Br[C@H]1O[C@@H]2C[C@H]12.C=C/C=C/C → C/C=C\[C@@H](C)[C@]12C[C@H]1O[C@@H]2Br: 52, -23
C=C=C1CC1Cl.CCNC(F)=S → CC/N=C(/F)S/C(C)=C1/CC1Cl: 40, -24
CC#C[SiH2]O.Cn1ocnc1=S → C=C=C([SiH2]O)SC1N=CON1C: 46, 7